[3,3] sigmatropic shift, calculated (electronic energies, gas phase; closed-shell steps only; from a machine-learned potential)

(reaction energy, barrier; kcal/mol)
CC#COC(N)N=S | CC(=C=O)S/N=C/N | -61.8 ± 2.1 | 1.2 ± 2.1
C#CN1SC(=O)C1N=S | O=C1/C=N\SC=C=NS1 | -39.6 ± 2.1 | 3.7 ± 2.1
C=CON/C(=C/O)CCl | N=C(CCl)C(O)CC=O | -57.5 ± 0.6 | 12.8 ± 0.6
C=C(S)SCC1=C(C)CC=C1 | C=C1C=CCC1(C)CC(=S)S | -6.6 ± 0.8 | 20.0 ± 0.8
C=C=NC(=C=N)C#CC=C | C=CC(=C=C=C=N)CC#N | -26.7 ± 0.7 | 24.3 ± 0.7
C=NCC(C)(C)C#CC | C=NCC(C)=C=C(C)C | 0.2 ± 0.6 | 32.1 ± 0.6
N=NC1(F)CC=CN1O | O/N=C/C1CC(F)=NN1 | -16.5 ± 0.6 | 32.9 ± 0.6
C=C(C)CN(C)C(=C)N | C=C(C)CC/C(N)=N/C | -14.8 ± 0.6 | 39.0 ± 0.7
C=C=C(Cl)N(C)C=C | C/N=C\CCC#CCl | 2.1 ± 0.6 | 43.6 ± 0.6
O=COC12CC=C1NC2 | O=COC1CC2=C1NC2 | 8.3 ± 0.6 | 56.2 ± 0.7
C=CN(CC)C(=O)C=N | CC/N=C/CNC=C=O | 26.0 ± 0.6 | 60.5 ± 2.1
C=C1CN=C(O)C(O)C1 | C=C1CN(/C(O)=C/O)C1 | 44.4 ± 0.6 | 73.6 ± 0.7